Calculated start, saddle point and product (gas phase, electronic energies; ±0.6 kcal/mol)

NN1CC=C1C(=O)CCl → C=C/C(=N/N)C(=O)CCl (ring opening)

Reactant (Å):
N -0.72 -1.89 1.30
N -0.49 -0.48 1.32
C 0.83 -0.06 1.90
C 1.05 0.71 0.63
C -0.09 0.19 0.12
C -0.84 0.22 -1.14
O -1.86 -0.42 -1.28
C -0.27 1.03 -2.29
Cl -0.15 2.75 -1.86
H -1.71 -2.01 1.13
H -0.23 -2.32 0.52
H 1.48 -0.92 2.04
H 0.73 0.51 2.83
H 1.72 1.50 0.33
H 0.74 0.69 -2.53
H -0.92 0.93 -3.14

Transition state (Å), 18.3 kcal/mol above it:
N -1.30 -1.59 1.19
N -0.73 -0.34 1.29
C 1.08 0.00 1.93
C 1.06 0.68 0.67
C -0.10 0.16 0.16
C -0.55 -0.02 -1.22
O -1.32 -0.90 -1.58
C 0.04 0.91 -2.26
Cl -0.26 2.62 -1.86
H -2.14 -1.63 1.74
H -1.43 -1.89 0.23
H 1.21 -1.07 1.93
H 1.36 0.50 2.85
H 1.63 1.54 0.35
H 1.12 0.78 -2.33
H -0.43 0.70 -3.22

Product (Å), at -24.2 kcal/mol:
N -1.91 -1.59 0.74
N -0.92 -0.83 1.14
C 1.51 0.36 2.00
C 0.91 0.64 0.84
C -0.22 -0.12 0.29
C -0.52 -0.09 -1.14
O -1.42 -0.75 -1.65
C 0.33 0.78 -2.06
Cl -0.15 2.49 -1.86
H -2.44 -2.02 1.48
H -2.20 -1.59 -0.23
H 1.19 -0.47 2.61
H 2.32 0.97 2.37
H 1.26 1.48 0.26
H 1.39 0.71 -1.83
H 0.13 0.49 -3.08

Bond lengths, start to saddle to product (Å; atoms in order): N2-C3 1.50, 1.96, 2.84